[1,3] hydrogen shift: 10 computed examples (gas phase, electronic energies; closed-shell steps only)

(barrier; kJ/mol)
- C=C(O)N(C)C(C)(N)CC → C=C([O-])[NH+](C)C(C)(N)CC: 138 ± 3
- CP(C)[C@H]1CC[C@@H](C=O)C1=O → CP(C)C1CC/C(=C/O)C1=O: 258 ± 3
- C/C=N/OCN → C=CNOCN: 298 ± 2
- CNC(N)C(=O)S → CNC(N)C(O)=S: 135 ± 2
- C=C(N)C(C)NO → CC(=N)C(C)NO: 271 ± 2
- O=C1CCCC1OC(F)(F)F → OC1=C(OC(F)(F)F)CCC1: 330 ± 3
- NC1=C=NBC(F)(F)O1 → N=C1C=NBC(F)(F)O1: 95 ± 9
- CCC(=O)P(C)NS → C/C=C(\O)P(C)NS: 301 ± 2
- O/C=N/C1(F)CCCC=C1F → O=CNC1(F)CCCC=C1F: 154 ± 3
- NC=S → N=CS: 166 ± 1